Reactions found by calculation (gas phase, electronic energies; reactants and products apart; closed-shell steps only; from a machine-learned potential)

reactant: C1=NC[C:4]1=[CH2:3].O=C(Cl)/N=[N:1]\[Br:2]
product: O=C(Cl)/N=[N:1]/[CH2:3][C:4]1([Br:2])C=NC1
bonds: broken N1-Br2; formed N1-C3, Br2-C4
barrier: 24.0 ± 0.8 kcal/mol
reaction energy: -33.7 ± 0.8 kcal/mol

reactant: C=C1[CH:3]=N[CH2:4]1.O=C(Cl)/[N:1]=[N:2]\Br
product: C=C1[CH:3]([N:1](C(=O)Cl)[NH:2]Br)N=[CH:4]1
bonds: broken C4-H5; formed N1-C3, N2-H5
barrier: 37.0 ± 0.8 kcal/mol
reaction energy: -23.3 ± 0.8 kcal/mol

reactant: C1=[N:4]CC1=[CH2:3].Cl[C:2](/N=N\Br)=[O:1]
product: Cl[C:2]1(/N=N\Br)[O:1][CH2:3]C2=C[N:4]1C2
bonds: formed O1-C3, C2-N4
barrier: 53.1 ± 0.8 kcal/mol
reaction energy: 48.4 ± 0.8 kcal/mol

---

reactant: CSCC[SH:1].C[C:3](C(N)=S)=[CH2:2]
product: CSCC[S:1][CH2:2][CH:3](C)C(N)=S
bonds: broken S1-H4; formed S1-C2, H4-C3
barrier: 57.8 ± 0.8 kcal/mol
reaction energy: -21.0 ± 0.8 kcal/mol

---

reactant: C/C(=C/[NH:2][O:1]C)[NH2:3]
product: CC(C=[NH:2])=[NH:3].C[OH:1]
bonds: broken O1-N2, N3-H4; formed O1-H4
barrier: 20.8 ± 0.5 kcal/mol
reaction energy: -22.4 ± 0.5 kcal/mol

---

reactant: C[C@@](N)(CON)C[CH2:3][C@H:1](C)[NH2:2]
product: CC(N)(CON)C/[CH:3]=[CH:1]\C.[NH3:2]
bonds: broken C1-N2, C3-H4; formed N2-H4
barrier: 78.7 ± 0.8 kcal/mol
reaction energy: 13.8 ± 0.8 kcal/mol

reactant: C[C@@](N)(CON)C[CH2:3][C@H:1](C)[NH2:2]
product: CC(N)(CON)C[CH3:3].C[CH:1]=[NH:2]
bonds: broken C1-C3, N2-H4; formed C3-H4
barrier: 101.9 ± 0.8 kcal/mol
reaction energy: 17.7 ± 0.8 kcal/mol

reactant: C[C@H](N)CC[C@@:1](N)([CH3:2])[CH2:3]ON
product: CC(N)CC/[C:1](N)=[CH:3]\ON.[CH4:2]
bonds: broken C1-C2, C3-H4; formed C2-H4
barrier: 108.0 ± 2.1 kcal/mol
reaction energy: 19.7 ± 0.8 kcal/mol

---

reactant: BrC1C/C(=C/[SH:3])[N:2]1[NH2:1]
product: BrC1CC(C=[S:3])=[N:2]1.[NH3:1]
bonds: broken N1-N2, S3-H4; formed N1-H4
barrier: 33.9 ± 0.6 kcal/mol
reaction energy: -3.7 ± 0.6 kcal/mol

---

reactant: CC1=CC(=O)[O:3][N:2]([CH2:1]C)C1O
product: C/C(=C/C(=O)[OH:3])C(O)/[N:2]=[CH:1]/C
bonds: broken C1-H4, N2-O3; formed O3-H4
barrier: 60.5 ± 0.8 kcal/mol
reaction energy: -30.9 ± 0.8 kcal/mol

reactant: CCN1C(O)[C:3](C)=C[C:2](=O)[O:1]1
product: CCN1[C@@H](O)[C@:3](C)(C=[C:2]=O)[O:1]1
bonds: broken O1-C2; formed O1-C3
barrier: 67.6 ± 0.8 kcal/mol
reaction energy: 35.4 ± 0.8 kcal/mol